Lowest calculated barriers found (electronic energies, gas phase; ±0.4 kcal/mol)

# O=C(Cc1ccco1)O[O-]

| product | barrier (kcal/mol) | reaction energy (kcal/mol) |
|---|---|---|
| [O-]/C(=C\c1ccco1)OO | 12.9 | -7.5 |
| O=C([O-])C[C@@]12OC=C[C@@H]1O2 | 17.9 | -47.2 |
| O=C([O-])CC1=C[C@@H]2O[C@@H]2O1 | 41.3 | -47.5 |
| [O-][OH+]/C([O-])=C/c1ccco1 | 65.6 | 33.0 |